[1,3] hydrogen shift, calculated (gas phase, no zero-point energy; closed-shell steps only; from a machine-learned potential, ±0.5 kcal/mol)

(barrier, reaction energy; kcal/mol)
CC(=O)C/N=C(\C)N | CC(=N)NCC(C)=O | 45 | -4
C/N=C/S(C)(=O)=O | C=S(=O)(O)/C=N/C | 64 | +43
C/N=C\S(C)=O | [CH2-][S+](O)/C=N\C | 51 | +27
CCC(=O)[C@H](Cl)[C@H](C)OC | CC/C(O)=C(\Cl)C(C)OC | 67 | +6
C=CCNOC(C)N=C(C)C | C=CCNOC(C)NC(=C)C | 66 | +4
CC(=N)C([SiH3])Cl | C=C(N)C([SiH3])Cl | 66 | +3
CNC1=N[SiH2]CC1 | C/N=C1\CC[SiH2]N1 | 46 | +1
C=NCC=O | C=N/C=C\O | 75 | -1
CCCCCP(=O)(O)O | CCCCCP(=O)([O-])[OH2+] | 46 | +32
C/N=C/CF | CN/C=C/F | 67 | +5
CO[C@H](C)[C@]1(C=N)CCN1 | CO[C@H](C)[C@]1([C-]=N)CC[NH2+]1 | 70 | +69
CS(=O)(=O)C/N=C/N | CS(=O)(=O)CNC=N | 50 | 0
NC/C=N/C[SiH3] | NC/C=[NH+]/C[SiH2-] | 57 | +42